Computed activation energies (electronic energies, gas phase; relative to separate molecules; closed-shell steps only)

reactant: C/C=C(CSC)\[N:1]=C\[OH:2]
product: C/C=C(/CSC)[NH:1]C=[O:2]
bonds: broken O2-H3; formed N1-H3
barrier: 140 ± 3 kJ/mol

reactant: CSCC(/N=[CH:2]/O)=[CH:1]/C
product: CSCC1=N[C@H:2](O)[C@@H:1]1C
bonds: formed C1-C2
barrier: 172 ± 3 kJ/mol

reactant: C/[CH:1]=C(\N=C\O)[CH2:2][S:3][CH3:4]
product: C[CH2:1]C(/N=C/O)=[CH2:2].[S:3]=[CH2:4]
bonds: broken C2-S3, C4-H5; formed C1-H5
barrier: 181 ± 3 kJ/mol

reactant: CSCC(=C/[CH3:1])/N=[CH:2]/O
product: CSC/C(C=[CH2:1])=N/[CH2:2]O
bonds: broken C1-H3; formed C2-H3
barrier: 188 ± 3 kJ/mol

reactant: C1(=[CH2:1])[NH:2][SiH2:3]1
product: C1(=[NH:2])[CH2:1][SiH2:3]1
bonds: broken N2-Si3; formed C1-Si3
barrier: 193 ± 1 kJ/mol

reactant: C=[C:1]1N[SiH2:2]1
product: C=[C-:1][NH+]=[SiH2:2]
bonds: broken C1-Si2
barrier: 211 ± 8 kJ/mol

reactant: [SiH2]1[C:2](=[CH2:1])[NH:3]1
product: [SiH2]([C:2]#[CH:1])[NH2:3]
bonds: broken C1-H4, C2-N3; formed N3-H4
barrier: 271 ± 1 kJ/mol

reactant: [SiH2]1C(=[CH2:1])[NH:2]1
product: [SiH2]1C([CH3:1])=[N:2]1
bonds: broken N2-H3; formed C1-H3
barrier: 305 ± 1 kJ/mol

reactant: C1C[C:1]2(C1)N[CH2:2]2.C[S:3][SH:4]
product: C[S:3]([C:1]1(N[CH3:2])CCC1)=[S:4]
bonds: broken C1-C2, S4-H5; formed C1-S3, C2-H5
barrier: 194 ± 3 kJ/mol

reactant: C=CC(C)(C)[C:1](CO)([CH3:2])[Cl:3]
product: C=CC(C)(C)[C:1](CO)=[CH2:2].[ClH:3]
bonds: broken C1-Cl3, C2-H4; formed Cl3-H4
barrier: 182 ± 3 kJ/mol

reactant: CC(Cl)(C[OH:3])C(C)(C)[CH:2]=[CH2:1]
product: CC1(C)[C@@](C)(Cl)C[O:3][C@H:2]1[CH3:1]
bonds: broken O3-H4; formed C1-H4, C2-O3
barrier: 226 ± 3 kJ/mol

reactant: C[C:2](C)(C=[CH2:1])[C:3](Cl)(CO)[CH3:4]
product: C[C:2](C)=C[CH3:1].OC[C:3](Cl)=[CH2:4]
bonds: broken C2-C3, C4-H5; formed C1-H5
barrier: 256 ± 3 kJ/mol

reactant: CC(Cl)(C[OH:3])C(C)(C)[CH:2]=[CH2:1]
product: CC1(Cl)C[O:3][CH2:1][CH2:2]C1(C)C
bonds: broken O3-H4; formed C1-O3, C2-H4
barrier: 285 ± 3 kJ/mol

reactant: C=CC(C)(C)[C:1](C)(Cl)[CH2:2][OH:3]
product: C=CC(C)(C)[CH:1](C)Cl.[CH2:2]=[O:3]
bonds: broken C1-C2, O3-H4; formed C1-H4
barrier: 393 ± 3 kJ/mol

reactant: CC(C)(C(C)(Cl)[CH2:3]O)[CH:2]=[CH2:1]
product: CC1(C)[C@@](C)(Cl)[C@H:3](O)[CH2:1][CH2:2]1
bonds: broken C3-H4; formed C1-C3, C2-H4
barrier: 443 ± 3 kJ/mol

reactant: C=C1N[NH:1][C:2](=C=C(C)NC)[O:3]1
product: C=C(N[N:1]=[C:2]=C=C(C)NC)[OH:3]
bonds: broken N1-H4, C2-O3; formed O3-H4
barrier: 198 ± 3 kJ/mol

reactant: C[C@:1]12C(O)=[CH:4]O[C@H:3]1[CH2:2]2
product: C[C:1]1=C(O)[CH2:4]O[CH:3]=[CH:2]1
bonds: broken C1-C3, C2-H5; formed C4-H5
barrier: 172 ± 2 kJ/mol

reactant: C[C@@]12C[C@@H]1O[CH:1]=C2[OH:2]
product: C[C@@]12C[C@@H]1O[CH2:1]C2=[O:2]
bonds: broken O2-H3; formed C1-H3
barrier: 259 ± 1 kJ/mol

reactant: C[C@@:1]12C[C@@H]1OC=[C:2]2[OH:3]
product: C[C@H:1]1C[C@@H]1OC=[C:2]=[O:3]
bonds: broken C1-C2, O3-H4; formed C1-H4
barrier: 355 ± 2 kJ/mol

reactant: C[C@@]12[CH2:1][C@@H:2]1[O:3]C=[C:4]2O
product: CC1([CH:4](O)C=[O:3])[CH:1]=[CH:2]1
bonds: broken C1-H5, C2-O3; formed C4-H5
barrier: 372 ± 1 kJ/mol

reactant: C[N:1]([CH3:2])[O:3]C(C=O)=[O:4]
product: C[N:1]=[CH2:2].O=CC(=[O:3])[OH:4]
bonds: broken N1-O3, C2-H5; formed O4-H5
barrier: 161 ± 2 kJ/mol

reactant: C[C:1]1([OH:2])OCNOC(=[O:4])[CH2:3]1
product: C[C:1](OCNOC(=[CH2:3])[OH:4])=[O:2]
bonds: broken C1-C3, O2-H5; formed O4-H5
barrier: 180 ± 3 kJ/mol

reactant: C[C:1]1([OH:2])CC(=O)ONC[O:3]1
product: C[C:1](CC(=O)ONC[OH:3])=[O:2]
bonds: broken C1-O3, O2-H4; formed O3-H4
barrier: 182 ± 3 kJ/mol

reactant: CC1(O)CC(=[O:1])[O:2][NH:3][CH2:4]O1
product: CC(O)(CC([OH:1])=[O:2])O[CH:4]=[NH:3]
bonds: broken O2-N3, C4-H5; formed O1-H5
barrier: 204 ± 3 kJ/mol

reactant: CC1(O)CC(=O)O[NH:1][CH2:2][O:3]1
product: CC(O)(CC(=O)O[N:1]=[CH2:2])[OH:3]
bonds: broken N1-H4, C2-O3; formed O3-H4
barrier: 250 ± 3 kJ/mol

reactant: CC1(O)OCN[O:3][C:2](=O)[CH2:1]1
product: CC(O)(OCN[OH:3])[CH:1]=[C:2]=O
bonds: broken C1-H4, C2-O3; formed O3-H4
barrier: 333 ± 3 kJ/mol

reactant: C=C(C[SH:1])O[C:2](N)=[NH:3]
product: C=C1C[S:1][C:2](N)([NH2:3])O1
bonds: broken S1-H4; formed S1-C2, N3-H4
barrier: 113 ± 2 kJ/mol

reactant: N[C:3]([O:2]C(CS)=[CH2:1])=[NH:4]
product: N[C:3]#[N:4].SCC([CH3:1])=[O:2]
bonds: broken O2-C3, N4-H5; formed C1-H5
barrier: 156 ± 3 kJ/mol

reactant: N=C(N)O[C:2](C[SH:3])=[CH2:1]
product: N=C(N)O[C:2]1([CH3:1])C[S:3]1
bonds: broken S3-H4; formed C1-H4, C2-S3
barrier: 185 ± 2 kJ/mol

reactant: C=C(CS)[O:1][C:2](=N)[NH2:3]
product: C=C(CS)[OH:1].N=[C:2]=[NH:3]
bonds: broken O1-C2, N3-H4; formed O1-H4
barrier: 229 ± 2 kJ/mol

reactant: NC([O:3][C:2](CS)=[CH2:1])=[NH:4]
product: NC(=[O:3])[NH2:4].SC[C:2]#[CH:1]
bonds: broken C1-H5, C2-O3; formed N4-H5
barrier: 238 ± 2 kJ/mol

reactant: C[C@@H]1C[C@@H:1]2[O:2][C@@H:3]2C1=O
product: CC1C[C:1](=[O:2])[CH2:3]C1=O
bonds: broken C1-H4, O2-C3; formed C3-H4
barrier: 247 ± 9 kJ/mol

reactant: C[C@@H]1C[C@@H:1]2[O:2][C@@H:3]2[C:4]1=O
product: C[C@@H]1C[C@@H:1]([CH:3]=[O:2])[C:4]1=O
bonds: broken C1-O2, C3-C4; formed C1-C4
barrier: 256 ± 9 kJ/mol

reactant: CCC1=CC=C[NH:1][CH:2]1[OH:3]
product: CCc1ccc[n:1][cH:2]1.[OH2:3]
bonds: broken N1-H4, C2-O3; formed O3-H4
barrier: 151 ± 3 kJ/mol

reactant: CCC1=CC=C[NH:1][CH:2]1O
product: CCC(/C=C\C=[NH:1])=[CH:2]\O
bonds: broken N1-C2
barrier: 161 ± 3 kJ/mol

reactant: CCC1=CC=C[NH:1][CH:2]1O
product: CCC(/C=C\C=[NH:1])=[CH:2]/O
bonds: broken N1-C2
barrier: 179 ± 3 kJ/mol

reactant: CCC1=C[CH:1]=C[NH:2][CH:3]1[OH:4]
product: CC/C(=C/[CH2:1]C=[NH:2])[CH:3]=[O:4]
bonds: broken N2-C3, O4-H5; formed C1-H5
barrier: 210 ± 3 kJ/mol

reactant: CC[C:1]1=CC=C[NH:2]C1O
product: CC[C@@H:1]1C=CC=[N:2][C@H]1O
bonds: broken N2-H3; formed C1-H3
barrier: 214 ± 3 kJ/mol

reactant: CCC1=CC=[CH:1]N[CH:2]1O
product: CCC1=[C:2](O)N[CH2:1]C=C1
bonds: broken C2-H3; formed C1-H3
barrier: 256 ± 3 kJ/mol

reactant: COC[SiH3:1].CP1C(S)[CH:3]=[CH:2]1
product: COC[SiH2:1][C@@H:2]1P(C)[C@@H](S)[CH2:3]1
bonds: broken Si1-H4; formed Si1-C2, H4-C3
barrier: 236 ± 3 kJ/mol